Calculated relative energies of isomers, kcal/mol (gas phase, electronic energies; best shapes found)

C[C@@]12OC[C@@H](CC1=O)O[SiH2]S2 < CC(=S)C(=O)C1CCO[SiH2]O1 < CC1(S[SiH2]O)OCC=CC1=O < C[C@]12OCC[C@H](O[SiH2]S1)C2=O < CC1=C(O)C(O[SiH]=S)CCO1 < CC1=C(O)C(CC=O)O[SiH2]S1 < C=C1OCCC(O[SiH2]S)C1=O < CC12OCCC(=C1O)O[SiH2]S2
0.0, 1.0 ± 0.8, 4.4 ± 0.8, 4.7 ± 0.8, 7.2 ± 0.8, 8.3 ± 0.8, 15.0 ± 0.8, 41.6 ± 0.8

---

C=C(C#N)C(=C=C=O)CC < C/C(C#N)=C1/C(=C=O)C1C < C=C=C=NC(=O)C#CCC < [C-]#[N+]C(=O)C12CC1=C2CC
0.0, 8.7 ± 0.7, 40.6 ± 0.7, 58.5 ± 0.7

---

CC/C(N)=N\O < CCO/N=C/N < CCC(N)N=O < C[CH-]C([NH3+])N=O
0.0, 11.4 ± 0.4, 20.6 ± 0.4, 82.5 ± 0.4

---

N/N=C1/CC(=S)CO1 < NN=C=CC(=S)CO < C=C([S-])CC(=O)N=[NH2+]
0.0, 23.2 ± 0.6, 30.6 ± 2.1

---

C=CC(CC(=O)F)SN < C[C@@H]1[C@@H](SN)[C@H]1C(=O)F < C[C@@H]1C=C[C@@](F)(SN)O1 < C[C@H]1OC(F)=C[C@@H]1SN
0.0, 5.8 ± 0.6, 8.6 ± 0.6, 11.6 ± 0.6

---

NC1CNCO1 < C=NCC(N)O < N=CCNCO < N/C=C/NCO
0.0, 6.4 ± 0.4, 8.2 ± 0.4, 11.0 ± 0.4

---

CC1=COC(O)CC1=N < C[C@H]1C(=N)C=CO[C@H]1O < CC(C=O)C(=N)CC=O < C/C(=C/O)C(=N)/C=C\O < C[C@H]1/C(=C\C=O)N[C@@H]1O < C[C@H]1C(CC=O)=N[C@@H]1O
0.0, 1.8 ± 0.6, 8.7 ± 0.6, 9.5 ± 0.6, 14.3 ± 0.6, 22.0 ± 0.6

---

CC1=COC(Cl)=CC1(C)O < C=C(Cl)O/C=C(/C)C(C)=O < C[C@]12C=C(Cl)OC[C@@]1(C)O2 < CC1=CO[C@H](Cl)[C@H]2O[C@@]12C
0.0, 13.6 ± 0.7, 14.4 ± 0.7, 18.1 ± 0.7

---

ClC1=CC2=NSOCC1C2 < S=N[C@]12C=C(Cl)[C@H](CO1)C2 < [S-][N+]1=C2C=C(Cl)C(CO2)C1
0.0, 1.2 ± 2.1, 21.9 ± 2.1

---

S=C1SCCC=C1Cl < S=S=C1CCC=C1Cl < SSC1=C(Cl)C=CC1 < ClC1=CCCC12SS2
0.0, 2.5 ± 0.6, 2.7 ± 0.6, 3.0 ± 0.6